Lowest calculated barriers found (gas phase, electronic energies; relative to separate molecules; machine-learned potential, ±0.7 kcal/mol)

C=CO.CS(=O)C1=CCC1
1. CS(=O)C1(CC=O)CCC1; barrier 25.8 kcal/mol, energy change -37.6 kcal/mol  (addition)
2. CS(=O)C1CCC1CC=O; barrier 25.9 kcal/mol, energy change -39.6 kcal/mol  (addition)
3. CS(=O)C1(CCO)C=CC1; barrier 34.2 kcal/mol, energy change -22.4 kcal/mol  (addition)
4. C[S+]1OC(O)CC2CC[C-]21; barrier 35.6 kcal/mol, energy change -6.7 kcal/mol  ([4+2] cycloaddition)
5. C[S+](O)[C-]1CCC1/C=C/O; barrier 45.6 kcal/mol, energy change -0.7 kcal/mol  (addition)
6. C=COC1CCC1S(C)=O; barrier 51.6 kcal/mol, energy change -20.9 kcal/mol  (addition)